Calculated reaction path (gas phase, electronic energies; ±0.03 eV)

COC[NH2+]CN(C)C → COCNC[NH+](C)C ([1,3] hydrogen shift)

23
reactant, positions in Å
C 0.570 -0.427 -0.393
N -0.063 -0.199 0.967
N 1.235 0.767 -0.774
C 2.610 0.833 -0.285
C 1.163 1.028 -2.211
H -0.253 -0.657 -1.062
H 1.207 -1.311 -0.276
H 0.670 -0.083 1.665
H -0.550 0.698 0.911
H 2.645 0.665 0.791
H 3.009 1.827 -0.472
H 3.254 0.095 -0.775
H 0.127 1.007 -2.538
H 1.740 0.303 -2.795
H 1.562 2.021 -2.403
C -1.018 -1.302 1.388
O -2.064 -1.358 0.514
C -3.159 -0.494 0.842
H -1.315 -1.089 2.416
H -0.452 -2.229 1.335
H -3.925 -0.681 0.099
H -2.868 0.558 0.795
H -3.540 -0.731 1.833

23
transition state, 0.82 eV above the reactant
C 0.886 -0.924 -0.134
N 0.156 -0.583 1.120
N 1.101 0.477 -0.576
C 2.466 0.959 -0.307
C 0.669 0.767 -1.950
H 0.218 -1.444 -0.812
H 1.805 -1.476 0.035
H 0.737 -0.675 1.947
H 0.288 0.556 0.522
H 2.726 0.761 0.731
H 2.501 2.030 -0.479
H 3.184 0.462 -0.960
H -0.362 0.448 -2.079
H 1.306 0.253 -2.670
H 0.739 1.838 -2.116
C -1.153 -1.266 1.315
O -1.986 -0.979 0.256
C -2.866 0.123 0.493
H -1.549 -0.930 2.274
H -0.982 -2.342 1.341
H -3.469 0.232 -0.401
H -2.312 1.045 0.677
H -3.514 -0.092 1.342

23
product, -0.60 eV relative to the reactant
C 0.809 -1.202 -0.127
N 0.296 -0.974 1.178
N 0.610 0.066 -0.935
C 1.517 1.149 -0.480
C 0.734 -0.186 -2.391
H 0.281 -1.981 -0.684
H 1.875 -1.416 -0.114
H 0.796 -1.461 1.905
H -0.359 0.335 -0.704
H 1.431 1.237 0.597
H 1.226 2.076 -0.965
H 2.533 0.886 -0.763
H -0.022 -0.905 -2.693
H 1.727 -0.577 -2.594
H 0.590 0.749 -2.922
C -1.147 -1.077 1.259
O -1.728 0.026 0.593
C -1.869 1.172 1.437
H -1.444 -1.108 2.306
H -1.525 -1.961 0.741
H -2.294 1.962 0.828
H -0.903 1.487 1.836
H -2.546 0.946 2.260

Bond lengths, start to saddle to product (Å; atoms in order): N2–H9 1.02, 1.29, 2.38; N3–H9 2.45, 1.37, 1.03


N[C@@H]1C[C@](F)(Cl)CC1=C=O → NC(=O)C1=CCC(F)(Cl)C1 ([1,3] shift of a group)

17
reactant, positions in Å
N -0.022 -1.287 1.773
C -0.497 -0.470 0.675
C -0.310 -1.007 -0.756
C -0.357 0.247 -1.599
F -1.664 0.671 -1.667
Cl 0.206 0.014 -3.263
C 0.455 1.296 -0.844
C 0.247 0.854 0.591
C 0.684 1.482 1.657
O 1.082 2.037 2.599
H -0.597 -2.111 1.886
H 0.930 -1.590 1.607
H -1.560 -0.291 0.844
H -1.067 -1.725 -1.064
H 0.679 -1.458 -0.848
H 0.074 2.288 -1.077
H 1.498 1.236 -1.152

17
transition state, 1.86 eV above the reactant
N 0.366 -0.801 1.966
C -0.725 -0.488 0.461
C -0.488 -1.030 -0.935
C -0.368 0.271 -1.738
F -1.638 0.636 -2.115
Cl 0.571 0.054 -3.229
C 0.202 1.369 -0.820
C -0.087 0.793 0.535
C 0.688 0.685 1.695
O 1.470 1.308 2.373
H 0.154 -1.055 2.932
H 1.129 -1.378 1.631
H -1.638 -0.763 0.974
H -1.271 -1.662 -1.346
H 0.460 -1.566 -0.971
H -0.313 2.299 -1.059
H 1.267 1.513 -0.995

17
product, -1.10 eV relative to the reactant
N 0.201 -0.230 2.814
C -0.537 -0.941 0.060
C -0.609 -1.072 -1.436
C -0.257 0.344 -1.895
F -1.430 1.041 -2.059
Cl 0.587 0.379 -3.456
C 0.535 0.990 -0.761
C 0.097 0.178 0.428
C 0.354 0.674 1.803
O 0.650 1.837 2.004
H 0.480 0.076 3.728
H 0.241 -1.212 2.617
H -0.964 -1.673 0.732
H -1.591 -1.350 -1.812
H 0.118 -1.794 -1.808
H 0.295 2.046 -0.669
H 1.607 0.895 -0.930

Changing bonds at start, saddle and product (Å; atoms numbered as listed): N1–C2 1.45, 1.89, 2.94; N1–C9 2.86, 1.54, 1.36


C=N/C(CN)=C(\C)CC → C=C(CC)/C(CN)=N\C ([1,5] hydrogen shift)

23
reactant, positions in Å
C 2.024 1.231 1.238
N 1.625 1.378 0.041
C 0.645 0.471 -0.441
C 1.213 -0.380 -1.541
N 2.392 -1.102 -1.050
C -0.629 0.479 -0.010
C -1.120 1.426 1.053
C -1.691 -0.434 -0.565
C -2.055 -1.556 0.406
H 2.771 1.914 1.629
H 1.648 0.442 1.891
H 0.486 -1.118 -1.863
H 1.436 0.271 -2.394
H 2.748 -1.704 -1.781
H 3.128 -0.440 -0.841
H -0.413 2.224 1.256
H -1.317 0.905 1.991
H -2.063 1.876 0.736
H -2.583 0.163 -0.771
H -1.388 -0.867 -1.515
H -2.859 -2.173 0.006
H -1.191 -2.196 0.590
H -2.386 -1.158 1.364

23
transition state, 1.53 eV above the reactant
C 1.501 1.833 1.308
N 1.712 1.013 0.252
C 0.803 0.114 -0.102
C 1.241 -0.821 -1.203
N 2.535 -1.397 -0.848
C -0.553 0.274 0.242
C -0.925 1.137 1.304
C -1.615 -0.162 -0.738
C -2.286 -1.467 -0.311
H 2.104 2.736 1.303
H 1.405 1.385 2.293
H 0.522 -1.630 -1.310
H 1.256 -0.259 -2.146
H 2.908 -1.921 -1.629
H 3.180 -0.640 -0.658
H 0.132 2.044 1.235
H -0.638 0.895 2.318
H -1.929 1.554 1.245
H -2.369 0.627 -0.792
H -1.205 -0.272 -1.742
H -3.057 -1.762 -1.022
H -1.556 -2.273 -0.244
H -2.746 -1.356 0.671

23
product, -0.01 eV relative to the reactant
C 1.540 2.044 1.081
N 1.760 0.730 0.507
C 0.789 -0.029 0.187
C 1.108 -1.369 -0.443
N 2.528 -1.671 -0.440
C -0.664 0.273 0.354
C -1.189 0.430 1.570
C -1.512 0.348 -0.896
C -2.267 -0.946 -1.192
H 2.187 2.751 0.564
H 1.853 2.026 2.125
H 0.549 -2.126 0.115
H 0.682 -1.363 -1.452
H 2.843 -1.945 -1.359
H 3.025 -0.828 -0.176
H 0.508 2.391 1.034
H -0.582 0.345 2.462
H -2.243 0.640 1.701
H -2.230 1.161 -0.774
H -0.883 0.611 -1.748
H -2.839 -0.854 -2.114
H -1.588 -1.791 -1.298
H -2.957 -1.176 -0.381

Changing bonds at start, saddle and product (Å; atoms numbered as listed): C7–H16 1.09, 1.40, 2.65; C1–H16 2.63, 1.39, 1.09